Calculated reaction energies (electronic energies, gas phase; products apart; ±0.6 kcal/mol)

C=C(C)C(O)(Cl)C#CO
  C=C(C)C(O)=C=C=O.Cl   reaction energy -18.1 kcal/mol  (loss of hydrogen chloride)
  C=C(C)C(Cl)=C=C=O.O   reaction energy -11.2 kcal/mol  (loss of water)
  C=C(C)C(O)(Cl)C=C=O   reaction energy -33.4 kcal/mol

* * *

CNC#C/C(C)=N/C(O)O
  CNC#CC(C)=N.O=CO   reaction energy -1.4 kcal/mol  (loss of formic acid)
  CNC#C/C(C)=N/C=O.O   reaction energy 5.5 kcal/mol  (loss of water)
  C=C(C#CNC)/N=C\O.O   reaction energy 13.0 kcal/mol  (loss of water)
  C/N=C\C1=C(C)N1C(O)O   reaction energy 28.2 kcal/mol

* * *

C[C@H](O)[C@@H](CN)OC=O
  C[C@H](O)[C@H]1CN[C@H](O)O1   reaction energy 5.0 kcal/mol
  C[C@@H]1O[C@@H](O)O[C@@H]1CN   reaction energy 4.7 kcal/mol
  C/C(O)=C/CN.O=CO   reaction energy 6.9 kcal/mol  (loss of formic acid)
  C[C@H](OC=O)[C@H](O)CN   reaction energy -2.5 kcal/mol
  CC(O)/C=C\N.O=CO   reaction energy 11.1 kcal/mol  (loss of formic acid)
  C[C@H](O)[C@H](O)CN.[C-]#[O+]   reaction energy 7.8 kcal/mol  (loss of carbon monoxide)
  CC=O.NCCOC=O   reaction energy 15.7 kcal/mol  (loss of acetaldehyde)

* * *

C=C(C)C(N)(N)/C=C\C
  C=CC1C(C)(C)C1(N)N   reaction energy 3.4 kcal/mol
  C#CC.CCC=C(N)N   reaction energy 26.9 kcal/mol